Computed reactions, easiest found (electronic energies, gas phase; products apart; closed-shell steps only; from a machine-learned potential)

Reactant: C=C(C)C(=C)C(C)CCOC
Product: C/C=C/COC.C=C=C(C)C
Barrier: 74.2 ± 0.5 kcal/mol
Reaction energy: 35.6 ± 0.5 kcal/mol

Reactant: C=C(C)C(=C)C(C)CCOC
Product: C.C=C(C)C(=C)C(C)CC=O
Barrier: 90.8 ± 2.0 kcal/mol
Reaction energy: -2.1 ± 0.4 kcal/mol